Calculated start, saddle point and product (gas phase, electronic energies; from a machine-learned potential, ±0.5 kcal/mol)

O=C(F)CCCl → F.O=C=CCCl (loss of hydrogen fluoride)

10
reactant, positions in Å
C -0.511 -0.338 -0.260
C 0.598 -0.006 -1.214
O 0.528 0.499 -2.278
F 1.793 -0.404 -0.719
C -0.227 0.106 1.161
Cl -0.024 1.875 1.239
H -0.628 -1.424 -0.267
H -1.422 0.113 -0.640
H -1.058 -0.149 1.809
H 0.686 -0.337 1.542

10
transition state, 61 kcal/mol above the reactant
C -0.565 -0.169 -0.268
C 0.409 0.179 -1.237
O 1.054 0.567 -2.076
F 1.100 -1.773 -0.670
C -0.214 0.318 1.117
Cl -0.210 2.105 1.247
H -0.103 -1.320 -0.339
H -1.553 0.111 -0.624
H -0.956 -0.050 1.816
H 0.771 -0.034 1.406

10
product, +27 kcal/mol relative to the reactant
C -0.436 0.252 -0.414
C 0.413 0.373 -1.424
O 1.168 0.432 -2.294
F 0.030 -2.632 0.130
C -0.003 0.550 0.984
Cl -0.418 2.224 1.488
H -0.106 -1.783 -0.218
H -1.483 0.179 -0.669
H -0.501 -0.106 1.688
H 1.070 0.446 1.102

Changing bonds at start, saddle and product (Å; atoms numbered as listed): C1–H7 1.09, 1.24, 2.07; C2–F4 1.35, 2.15, 3.40; F4–H7 2.67, 1.33, 0.93